[4+2] cycloaddition: 10 computed examples (gas phase, no zero-point energy; relative to separate molecules; machine-learned potential, ±0.8 kcal/mol)

(reaction energy, barrier; kcal/mol)
C/N=C\Cl.c1cc[nH]c1>>CN1[C@H]2C=C[C@H](N2)[C@@H]1Cl  6.8  33.9
C=COC.C=NCOc1ccccc1>>C=NCO[C@@]12C=C[C@@H](C=C1)C[C@H]2OC  7.4  41.4
C/N=C/C(C)=O.Oc1ccccc1>>CC(=O)[C@H]1[C@H]2C=C[C@H](C(O)=C2)N1C  15.0  40.5
C#CCN=C.c1ccncc1>>C=NCC1=C[C@H]2C=C[C@@H]1N=C2  -14.0  34.5
C1=CCC=C1.C=NCC(C)=O>>CC(=O)CN1C[C@H]2C=C[C@@H]1C2  -18.5  23.3
C/C=N/C.C=CC(=C)C>>CC1=CCC(C)N(C)C1  -30.8  26.3
CC=C=CN=O.S=NN1OC2=C1CC2>>C/C=C1/C=NOSN1N1OC2=C1CC2  -56.2  12.8
C=CC=C.C=NCC(=C)C>>C=C(C)CN1CC=CCC1  -35.2  25.8
C/N=C/F.C=CC(=C)C>>CC1=CCN(C)C(F)C1  -35.2  28.7
C=CC(=C)OC.C=NCCOC>>COCCN1CC=C(OC)CC1  -32.5  25.2